Isomers by computed energy, eV (gas phase, no zero-point energy; best shapes found; ±0.02 eV)

| isomer | energy |
|---|---|
| CC1=CC[C@H]2C[C@@]12Cl | 0.00 |
| C[C@]12C[C@H]1CC=C2Cl | 0.00 |
| CC1=C(Cl)[C@@H]2C[C@H]1C2 | 0.76 |

| isomer | energy |
|---|---|
| C/C(CS)=N\O | 0.00 |
| C/C(=C\S)NO | 0.60 |
| CC(C=S)NO | 0.72 |

| isomer | energy |
|---|---|
| N[Si@]12NCC[C@H]1CCCS2 | 0.00 |
| C=CC[C@@H]1CCN[Si@]1(N)S | 0.65 |
| C=N[Si@]1(N)SCCC[C@@H]1C | 0.68 |
| [S-][Si@@]12NCC[C@H]1CCC[NH2+]2 | 0.79 |
| N=CC[C@H]1CCCS[Si@H]1N | 1.45 |
| N/[Si]1=N/CCCCCCS1 | 1.71 |
| N[Si@@H]1NCC[C@H]1CCC=S | 1.85 |
| N=[Si]1NCCCCCCS1 | 2.02 |
| N[Si@]12[NH2+]C[CH-][C@H]1CCCS2 | 3.09 |

| isomer | energy |
|---|---|
| C/C=C(/C)NC(=N)S | 0.00 |
| CC(=N)C(C)SC=N | 0.05 |
| C/C=C(/C)N/C=[NH+]\[S-] | 0.36 |
| C/C=C(/C)NC1NS1 | 1.03 |

| isomer | energy |
|---|---|
| C=C(C)CC(C)(C)F | 0.00 |
| CC1(C)CC(C)(F)C1 | 0.15 |
| C=C(C)C(C)(C)CF | 0.32 |

| isomer | energy |
|---|---|
| C1=CNCSCC1 | 0.00 |
| C=C=CCSCN | 1.06 |
| C#CCCSCN | 1.21 |

| isomer | energy |
|---|---|
| CC(=O)/C=C(/F)C=O | 0.00 |
| CC(=O)OC1(F)C=C1 | 0.98 |
| C=C1O[C@H]2C[C@@]2(F)O1 | 1.18 |
| CC(=O)OC1C=C1F | 1.41 |
| CC(=O)O/C=C\[C]F | 2.15 |
| C=C(O)OC1C=C1F | 2.53 |

| isomer | energy |
|---|---|
| C=CCSCC(N)=O | 0.00 |
| N=C1CSCCCO1 | 0.28 |
| C=CCSCC(=N)O | 0.53 |
| C=CCS/C=C(\N)O | 0.79 |

| isomer | energy |
|---|---|
| C=C(/C=C/C)CCF | 0.00 |
| C=C/C=C(/C)CCF | 0.03 |
| CC1C=C(CCF)C1 | 0.45 |

| isomer | energy |
|---|---|
| C=C1N=C(CC)C1OBC | 0.00 |
| CBCC1N=C(CC)C1=O | 0.76 |
| CBCC1N/C(=C\C)C1=O | 0.87 |
| CBCC1N/C(=C/C)C1=O | 0.90 |
| CBC/C=N/C(=C=O)CC | 1.05 |
| CBC/C=N\C(=C=O)CC | 1.07 |
| CBCC1=C(O)C(CC)=N1 | 2.54 |